Isomers by computed energy, eV (gas phase, electronic energies; best shapes found; from a machine-learned potential, ±0.03 eV)

C[C@@]1(Br)ONC[C@H]1N  0.00
C=C(CNO)C(N)Br  0.51
C[C@]1([C@@H](N)Br)CNO1  0.81

---

CC(=C=O)c1ccc(N)cc1  0.00
CC(=C=O)C1=CCC(=N)C=C1  1.12
CC1=C2[C@H]3[C@@H](C1=O)C(N)=C[C@@H]23  2.65
C[C@]12C(=O)[C@@H]3C(N)=CC=C1[C@@H]32  3.03

---

CCC(=C=O)[Si](C)(C)C  0.00
C[Si](C)(C)C1CCC1=O  0.19
CC1C(O)=C1[Si](C)(C)C  1.76

---

CCC(=C=O)S(C)(=O)=O  0.00
CS(=O)(=O)C1(C=O)CC1  0.22
C=S(=O)(O)C(=C=O)CC  2.05
CC1C(=O)C1=S(C)(=O)O  2.69

---

NC(=O)C(=O)c1ccc(Cl)cc1  0.00
N=C(O)C(=O)c1ccc(Cl)cc1  0.63
O=C1N[C@H]2C=C(Cl)C=C[C@@H]2C1=O  1.56
O=C1NC2(C=CC(Cl)=CC2)C1=O  1.97

---

O=C(S)C(=O)Br  0.00
O=C(Br)C(O)=S  0.15
O=C1SC1(O)Br  1.01